Calculated reactions, lowest barriers found (electronic energies, gas phase; products apart; closed-shell steps only)

# S=C1CBNC1
  C=C1CNBS1   activation energy 36.9 ± 0.4 kcal/mol; ΔE -14.7 ± 0.4 kcal/mol  ([1,3] shift of a group)
  SC1=C[BH-]=[NH+]C1   activation energy 50.3 ± 0.4 kcal/mol; ΔE -1.8 ± 0.4 kcal/mol
  SC1=CNBC1   activation energy 59.6 ± 0.4 kcal/mol; ΔE 0.6 ± 0.4 kcal/mol  ([1,3] hydrogen shift)
  S=C1C=[NH+][BH2-]C1   activation energy 68.5 ± 0.4 kcal/mol; ΔE 27.6 ± 0.4 kcal/mol  (hydrogen shift)
  C=C1CBNS1   activation energy 91.1 ± 2.0 kcal/mol; ΔE 11.1 ± 0.4 kcal/mol  ([1,3] shift of a group)
  BN=C.C=C=S   activation energy 102.7 ± 0.4 kcal/mol; ΔE 60.9 ± 0.4 kcal/mol
# CCC(C)(C)CCSN
  C=C.CC(C)CCSN   activation energy 110.4 ± 0.7 kcal/mol; ΔE 25.6 ± 0.6 kcal/mol  (loss of ethylene)
# CNP(C)C
  C.C/N=P/C   activation energy 86.8 ± 0.4 kcal/mol; ΔE 26.6 ± 0.3 kcal/mol  (loss of methane)
  C=NP(C)C.[H][H]   activation energy 100.0 ± 2.0 kcal/mol; ΔE 34.1 ± 0.3 kcal/mol  (loss of hydrogen)
# C#CCCC(=O)/C=C(\C)[O-]
  CC(=O)C1C=[C-]CCC1=O   activation energy 23.8 ± 0.4 kcal/mol; ΔE 18.5 ± 0.5 kcal/mol  (ring closure (ring of 6))
  [CH-]=C1CCC(=O)C1C(C)=O   activation energy 29.5 ± 0.5 kcal/mol; ΔE 20.3 ± 0.5 kcal/mol  (ring closure (ring of 5))
  [C-]#CCCC(=O)CC(C)=O   activation energy 39.2 ± 0.4 kcal/mol; ΔE 26.4 ± 0.5 kcal/mol  ([1,6] hydrogen shift)
  [CH-]=C=CCC(=O)CC(C)=O   activation energy 42.8 ± 0.4 kcal/mol; ΔE 28.3 ± 0.4 kcal/mol  ([1,4] hydrogen shift)
  C/C([O-])=C\C1(O)C=C=CC1   activation energy 67.3 ± 0.4 kcal/mol; ΔE 59.3 ± 0.4 kcal/mol
# O=C([SiH3])OC(=O)C(=O)Br
  O=C(Br)C(=O)O[SiH3].[C-]#[O+]   activation energy 9.4 ± 0.6 kcal/mol; ΔE -24.7 ± 0.7 kcal/mol  (loss of carbon monoxide)
  O=C(O)C(=O)Br.O=C=[SiH2]   activation energy 45.3 ± 0.7 kcal/mol; ΔE 25.1 ± 0.6 kcal/mol
  O=C1OC(=[SiH2])OC1(O)Br   activation energy 62.5 ± 0.7 kcal/mol; ΔE 33.0 ± 0.6 kcal/mol
  O=C(Br)C(=O)OC(O)=[SiH2]   activation energy 67.6 ± 0.6 kcal/mol; ΔE 36.4 ± 0.7 kcal/mol  ([1,3] hydrogen shift)
# C/N=C1/C(C)=[S+][BH2-]C1CCl
  C/N=C1/[C-](C)[SH+]BC1CCl   activation energy 46.6 ± 0.7 kcal/mol; ΔE 45.9 ± 0.7 kcal/mol  ([1,2] hydrogen shift)
  CNC1=C(C)SBC1CCl   activation energy 65.1 ± 0.8 kcal/mol; ΔE -24.0 ± 0.7 kcal/mol  ([1,4] hydrogen shift)
# C=N/C(C)=N\C(C)(C)O
  CC(C)=N/C(C)=N\CO   activation energy 27.3 ± 0.7 kcal/mol; ΔE -6.0 ± 0.6 kcal/mol  ([1,5] shift of a group)
  CC1=NCN1C(C)(C)O   activation energy 51.8 ± 0.6 kcal/mol; ΔE 3.9 ± 0.6 kcal/mol  (ring closure (ring of 4))
  CC/N=C(C)\N=C(\C)O   activation energy 58.1 ± 0.6 kcal/mol; ΔE -15.5 ± 0.6 kcal/mol  ([1,5] shift of a group)
  C=NC(=C)NC(C)(C)O   activation energy 65.6 ± 0.6 kcal/mol; ΔE 4.0 ± 0.6 kcal/mol  ([1,3] hydrogen shift)
  C/N=C1\CN1C(C)(C)O   activation energy 71.0 ± 0.7 kcal/mol; ΔE 21.0 ± 0.6 kcal/mol
# C[C@H]1C=C([C@@](C)(N)F)N1C
  C/C=C/C(=N/C)C(C)(N)F   activation energy 33.9 ± 0.7 kcal/mol; ΔE -10.8 ± 0.7 kcal/mol  (ring opening)
# N=C=C(CN)SNO
  N#C[C-](C[NH3+])SNO   activation energy 32.5 ± 0.6 kcal/mol; ΔE 7.3 ± 0.6 kcal/mol  ([1,5] hydrogen shift)
  N#CC(=S)CN.NO   activation energy 34.6 ± 0.6 kcal/mol; ΔE -5.7 ± 0.6 kcal/mol
  N=C/C(CN)=[S+]\N[O-]   activation energy 41.5 ± 0.6 kcal/mol; ΔE 20.2 ± 2.1 kcal/mol  ([1,5] hydrogen shift)
  N=O.NCC([S-])=C=[NH2+]   activation energy 43.0 ± 0.6 kcal/mol; ΔE 44.1 ± 0.6 kcal/mol
  N=CC(=S)CN.N=O   activation energy 45.0 ± 0.6 kcal/mol; ΔE 19.6 ± 0.6 kcal/mol
  N=C=C(S)CN.N=O   activation energy 58.1 ± 0.6 kcal/mol; ΔE 27.7 ± 0.6 kcal/mol
  N#CC(CN)SNO   activation energy 68.7 ± 0.6 kcal/mol; ΔE -19.1 ± 0.6 kcal/mol
# N=C1C=CCC(O)O1
  NC(=O)/C=C\CC=O   activation energy 38.3 ± 0.6 kcal/mol; ΔE -4.3 ± 0.6 kcal/mol
  N=C(O)/C=C\CC=O   activation energy 50.1 ± 0.6 kcal/mol; ΔE 7.6 ± 0.6 kcal/mol
  N#C/C=C\CC(O)O   activation energy 62.2 ± 0.6 kcal/mol; ΔE 3.9 ± 0.6 kcal/mol
  C=CCC(=N)OC=O   activation energy 64.9 ± 0.6 kcal/mol; ΔE 8.3 ± 0.6 kcal/mol
  N=c1cccco1.O   activation energy 65.6 ± 0.6 kcal/mol; ΔE 11.0 ± 0.6 kcal/mol  (loss of water)
  N=C(O)/C=C\C=C\O   activation energy 70.7 ± 0.6 kcal/mol; ΔE 9.5 ± 0.6 kcal/mol
  C/C=C\C(=N)OC=O   activation energy 88.8 ± 0.6 kcal/mol; ΔE 7.5 ± 0.6 kcal/mol
# C=COCCC(CC)CC
  C=CC(CC)CC.CC=O   activation energy 50.2 ± 0.4 kcal/mol; ΔE 6.3 ± 0.4 kcal/mol  (loss of acetaldehyde)
  C=CC(CC)CC.C=CO   activation energy 68.9 ± 0.4 kcal/mol; ΔE 15.5 ± 0.4 kcal/mol
  C#C.CCC(CC)CCO   activation energy 84.7 ± 0.4 kcal/mol; ΔE 34.5 ± 0.4 kcal/mol  (loss of acetylene)
  C=COCC/C=C\C.CC   activation energy 119.0 ± 0.4 kcal/mol; ΔE 20.9 ± 0.4 kcal/mol  (loss of ethane)
# C#C/C(=C/C)[C@H](C)[C@H](C)O
  C#C/C(=C\C)CC.CC=O   activation energy 44.8 ± 0.4 kcal/mol; ΔE 12.9 ± 0.4 kcal/mol  (loss of acetaldehyde)
  C=C=C=CC.C=CC(C)O   activation energy 67.3 ± 0.5 kcal/mol; ΔE 34.8 ± 0.4 kcal/mol
  C#C[C@H]1[C@H](C)[C@H](C)O[C@H]1C   activation energy 71.5 ± 0.4 kcal/mol; ΔE -8.0 ± 0.4 kcal/mol
  C#C[C@@]1(CC)O[C@@H](C)[C@H]1C   activation energy 73.6 ± 0.4 kcal/mol; ΔE 8.4 ± 0.4 kcal/mol
  C#C/C(=C/C)CC.CC=O   activation energy 90.0 ± 0.4 kcal/mol; ΔE 14.6 ± 0.4 kcal/mol  (loss of acetaldehyde)